Easiest reactions found, calculated (electronic energies, gas phase; products apart; closed-shell steps only; from a machine-learned potential)

product, reaction energy, barrier (eV)

C=C(OC)O[C@@H](O)C[C@H](N)O
COC(C)=O.NC(O)CC=O	-0.79 ± 0.03	0.87 ± 0.03
C=C(OC)OC(O)CC=N.O	0.64 ± 0.03	2.44 ± 0.03  (loss of water)

C=C(F)C(CC)C(C)=O
C=C=O.CC/C=C(/C)F	1.10 ± 0.03	2.85 ± 0.03  (loss of ketene)
C=C(F)/C(CC)=C(/C)O	0.27 ± 0.03	3.00 ± 0.03  ([1,3] hydrogen shift)
C=C(O)C(CC)C(=C)F	0.51 ± 0.03	3.03 ± 0.03  ([1,3] hydrogen shift)
C=C=C(CC)C(C)=O.F	0.90 ± 0.03	3.12 ± 0.03  (loss of hydrogen fluoride)
CCC1=C(F)COC1C	0.33 ± 0.03	3.39 ± 0.09

CN=C=C(C)NN
C/N=C/C(C)=N/N	-1.22 ± 0.02	1.84 ± 0.02  ([1,3] hydrogen shift)

CC=C=C(N=O)OCC
C/C=C\C(=O)N=O.C=C	-0.15 ± 0.09	1.94 ± 0.03  (loss of ethylene)
C/C=C/C(=O)N=O.C=C	-0.24 ± 0.09	1.94 ± 0.03  (loss of ethylene)
CC=O.CCC#CN=O	0.63 ± 0.03	2.21 ± 0.03  (loss of acetaldehyde)
C/C=C1\CCO\C1=N\O	-2.17 ± 0.03	3.13 ± 0.03